[1,3] hydrogen shift: 8 computed examples (gas phase, no zero-point energy; closed-shell steps only; machine-learned potential, ±0.6 kcal/mol)

(reaction energy; kcal/mol)
CC[SiH](N)OC | C[CH-][SiH]([NH3+])OC | 56.9
CN/C=N/C#CC(C)(C)Cl | C/N=C/NC#CC(C)(C)Cl | 5.5
CONC(=S)SS | CO/N=C(/S)SS | 2.7
CC(=S)C(C)(C)OC(C)O | C=C(S)C(C)(C)OC(C)O | 2.5
C=CC(=N)C(=N)CC | C=C=C(N)C(=N)CC | 14.6
CC(C)N(C)CC=N | CC(C)N(C)/C=C/N | -0.2
CCC(S)(Br)OCC(C)=S | CCC(S)(Br)O/C=C(\C)S | 1.9
N[C@@H]1C[C@H]1CO | [NH3+]C1C[C-]1CO | 69.7